Ring closure (ring of 5), calculated reaction energy (electronic energies, gas phase; closed-shell steps only; from a machine-learned potential)

reaction energy in kcal/mol
O=C=CC(=C=S)CBr | [O-]C1=CC(CBr)=C=[S+]1 | +17 ± 2
BC(=C)/C=C(\ON)C(C)=S | BC1=C/C(=C(\C)[S-])[O+](N)C1 | +21 ± 1
N#CC=C=C=NSS | SS[N-]C1=C=CC#[N+]1 | +60 ± 2
C=NNC=C=O | [O-]C1=C[NH+]=NC1 | -19 ± 1
C=C(C)N(S)C(C)=C=O | CC1=C([O-])CC(C)=[N+]1S | -7 ± 1
NC1=CC=CCC1(F)Cl | F[C@]1(Cl)C[C@@H]2[CH-]C=C1[NH2+]2 | +65 ± 1
C=C1C=CB/C(=C/C)O1 | CC1Cc2cc[bH-]c1[o+]2 | +77 ± 2
C=C=C1OC(N=O)COC1=S | C=C1C2=C([S-])OCC(O2)[N+]1=O | +11 ± 2
C=[N+]=[N][Al-]([Cl])([Cl])[Cl] | [Cl][Al-]1([Cl])[N]=NC[Cl+]1 | +27 ± 1